Calculated reaction path (gas phase, electronic energies; machine-learned potential, ±3 kJ/mol)

CC[C@](O)(P)O[C@@H](C)N → CC(N)O.CCC(=O)P

Start (Å)
C 0.2 0.8 -2.8
C -0.4 0.6 -1.5
C 0.3 -0.4 -0.6
O 1.6 0.1 -0.3
P 0.4 -2.1 -1.4
O -0.4 -0.8 0.6
C -0.5 0.2 1.6
C -1.6 -0.1 2.5
N 0.7 0.3 2.4
H 1.3 1.2 -2.7
H -0.3 1.6 -3.4
H 0.2 -0.1 -3.4
H -0.5 1.5 -0.9
H -1.5 0.2 -1.6
H 2.0 -0.5 0.3
H 1.2 -2.7 -0.4
H 1.5 -1.8 -2.3
H -0.7 1.2 1.1
H -1.8 0.6 3.2
H -2.6 -0.2 1.9
H -1.5 -1.1 2.9
H 0.5 0.4 3.3
H 1.4 1.0 2.0

Saddle point (Å), 188 kJ/mol above the start
C -0.1 1.0 -2.7
C -0.3 0.7 -1.3
C 0.7 -0.3 -0.8
O 1.9 -0.0 -0.7
P 0.2 -2.1 -1.4
O 0.6 -0.7 0.8
C -0.1 0.2 1.8
C -1.5 -0.3 1.9
N 0.6 0.1 3.0
H 0.9 1.3 -3.0
H -0.8 1.8 -3.1
H -0.4 0.1 -3.3
H -0.1 1.6 -0.7
H -1.3 0.4 -1.0
H 1.7 -0.3 0.5
H 1.3 -2.7 -0.8
H 0.9 -1.9 -2.7
H -0.1 1.2 1.3
H -2.1 0.3 2.5
H -2.0 -0.4 0.9
H -1.5 -1.3 2.4
H -0.0 0.2 3.8
H 1.3 0.8 3.1

Product (Å), 9 kJ/mol from the start
C -0.1 0.2 -3.3
C 0.2 0.1 -1.8
C 1.2 -1.0 -1.4
O 1.7 -1.0 -0.3
P 1.5 -2.4 -2.6
O -0.5 -0.3 1.4
C -0.6 0.8 2.3
C -2.0 0.7 2.9
N 0.5 0.9 3.2
H 0.8 0.4 -3.9
H -0.9 1.0 -3.5
H -0.5 -0.8 -3.7
H 0.6 1.0 -1.4
H -0.7 -0.2 -1.2
H 0.4 -0.3 1.1
H 2.7 -2.8 -2.0
H 2.0 -1.7 -3.7
H -0.6 1.7 1.7
H -2.2 1.5 3.6
H -2.8 0.6 2.2
H -2.0 -0.3 3.5
H 0.4 0.1 3.8
H 0.5 1.7 3.6

Changing bonds at start, saddle and product (Å; atoms numbered as listed): C3-O6 1.42, 1.71, 3.37; O4-H15 0.96, 1.29, 2.03; O6-H15 2.44, 1.18, 0.97


C=C[SiH](CN)C(F)=C=O → C=C/[Si](C[NH3+])=C(\F)[C-]=O ([1,3] hydrogen shift)

Start (Å)
C 1.0 -0.4 2.6
C 1.5 -0.1 1.3
Si 0.4 0.4 -0.0
C 0.6 -0.7 -1.5
N -0.3 -0.2 -2.6
C -1.4 0.4 0.5
F -2.0 -0.8 0.9
C -2.1 1.5 0.6
O -2.7 2.5 0.6
H 1.7 -0.7 3.3
H 0.0 -0.3 2.8
H 2.5 -0.3 1.1
H 0.6 1.8 -0.4
H 0.4 -1.7 -1.2
H 1.6 -0.6 -1.9
H -1.3 -0.3 -2.3
H -0.2 -0.8 -3.4

Saddle point (Å), 221 kJ/mol above the start
C 1.3 -0.3 2.6
C 1.5 -0.2 1.3
Si 0.3 0.4 0.1
C 0.3 -0.8 -1.5
N -0.1 0.2 -2.5
C -1.4 0.2 0.8
F -1.8 -0.9 1.5
C -2.2 1.2 0.7
O -2.9 2.1 0.6
H 2.1 -0.5 3.4
H 0.3 -0.1 3.0
H 2.6 -0.4 1.0
H 0.1 1.2 -1.6
H -0.4 -1.7 -1.5
H 1.3 -1.1 -1.7
H -1.1 0.2 -2.7
H 0.4 0.2 -3.4

Product (Å), 181 kJ/mol from the start
C 1.0 -0.6 2.7
C 1.5 -0.2 1.5
Si 0.6 0.8 0.2
C 0.7 -0.5 -1.3
N -0.2 0.1 -2.3
C -1.2 0.4 0.5
F -1.8 -0.9 0.8
C -2.1 1.4 0.6
O -2.8 2.3 0.6
H 1.6 -1.1 3.4
H -0.1 -0.5 2.9
H 2.6 -0.3 1.4
H 0.1 1.0 -2.6
H 0.4 -1.5 -1.1
H 1.7 -0.5 -1.8
H -1.1 0.2 -1.8
H -0.4 -0.5 -3.2

Changing bonds at start, saddle and product (Å; atoms numbered as listed): Si3-H13 1.48, 1.88, 2.81; N5-H13 3.17, 1.29, 1.02


C/C=N\C(F)=C=C=NC → C=C/N=C(/F)C=C=NC ([1,5] hydrogen shift)

Start (Å)
C -0.6 0.9 1.7
C 0.8 1.5 1.6
N 1.9 1.0 1.2
C 2.0 -0.3 0.8
F 3.0 -0.9 1.5
C 1.3 -0.9 -0.1
C 0.5 -1.2 -1.0
N -0.2 -1.7 -2.0
C -1.3 -0.9 -2.5
H -1.2 1.1 0.8
H -1.1 1.3 2.5
H -0.5 -0.2 1.8
H 0.8 2.6 1.8
H -2.2 -1.4 -2.4
H -1.1 -0.8 -3.6
H -1.4 0.1 -2.1

Saddle point (Å), 101 kJ/mol above the start
C -0.3 1.9 1.3
C 1.1 1.9 1.8
N 2.1 1.2 1.3
C 1.8 0.2 0.5
F 2.8 -0.5 0.1
C 0.5 -0.4 0.3
C 0.1 -1.3 -0.5
N -0.4 -2.2 -1.2
C -1.5 -2.0 -2.2
H -0.4 2.0 0.2
H -1.0 2.3 1.9
H -0.3 0.5 1.1
H 1.3 2.5 2.7
H -2.1 -2.9 -2.2
H -1.0 -2.0 -3.2
H -2.1 -1.1 -2.0

Product (Å), -83 kJ/mol from the start
C -0.4 2.7 1.6
C 0.7 2.1 1.9
N 1.6 1.5 1.0
C 1.3 0.5 0.3
F 2.2 0.0 -0.6
C 0.1 -0.3 0.4
C -0.1 -1.4 -0.4
N -0.2 -2.4 -1.0
C -0.7 -2.6 -2.3
H -0.8 2.7 0.6
H -1.0 3.2 2.4
H -0.7 -0.0 1.1
H 1.1 2.1 2.9
H -1.5 -3.4 -2.3
H 0.0 -2.9 -3.0
H -1.2 -1.6 -2.7

Bond lengths, start to saddle to product (Å; atoms in order): C1-H12 1.09, 1.33, 2.78; C6-H12 2.69, 1.46, 1.08